CC(=O)C/C=C/C#N with 5 partners: lowest computed barriers found (gas phase, electronic energies; relative to separate molecules; from a machine-learned potential, ±0.8 kcal/mol)

- 1,3-butadiene → CC(=O)C[C@H]1CC=CC[C@@H]1C#N (barrier 22 kcal/mol, reaction energy -45 kcal/mol)
- silane → CC(C/C=C/C#N)O[SiH3] (barrier 36 kcal/mol, reaction energy -39 kcal/mol)
- dimethylamine → CC(=O)CC(CC#N)N(C)C (barrier 30 kcal/mol, reaction energy -21 kcal/mol)
- vinyl alcohol → CC(=O)CC(CC#N)CC=O (barrier 27 kcal/mol, reaction energy -34 kcal/mol)
- isoprene → C=CC(=C)CC(=N)/C=C/CC(C)=O (barrier 39 kcal/mol, reaction energy -6 kcal/mol)